Easiest reactions found, calculated (gas phase, electronic energies; from a machine-learned potential, ±0.03 eV)

product, reaction energy, barrier (eV)

C=C/C=C(\O)C(=C)C(=O)[SiH3]
C=C(C(=O)[SiH3])C(=O)/C=C\C	-0.38	1.01  ([1,5] hydrogen shift)
C=CC1CC(C(=O)[SiH3])=C1O	+0.10	1.61  (ring closure (ring of 4))
C=C/C=C(\O)C1(C)[SiH2]C1=O	+0.79	2.21
C/C=C\C1(O)C=C1C(=O)[SiH3]	+1.61	3.74